Calculated reactions (gas phase, electronic energies; products apart; ±0.8 kcal/mol)

O=[S:3]([CH:2](C=[CH2:1])c1ccccc1)[CH3:4] → C(/[CH3:1])=[CH:2]\c1ccccc1.O=[S:3]=[CH2:4] (fragmentation): broken C2-S3, C4-H5; formed C1-H5; barrier 36.9 kcal/mol, reaction energy 12.8 kcal/mol

C=C[CH:1](c1cccc[cH:4]1)[S:2](=O)[CH3:3] → C=C/[CH:1]=C1/C=CC=C[CH2:4]1.O=[S:2]=[CH2:3] (fragmentation): broken C1-S2, C3-H5; formed C4-H5; barrier 53.7 kcal/mol, reaction energy 42.3 kcal/mol

CS([CH:3](c1ccccc1)[CH:2]=[CH2:1])=[O:4] → C[S+]([CH-:3]c1ccccc1)[OH:4].[CH:1]#[CH:2] (loss of acetylene): broken C1-H5, C2-C3; formed O4-H5; barrier 96.7 kcal/mol, reaction energy 63.8 kcal/mol